Loss of hydrogen chloride, calculated reaction energy (gas phase, electronic energies; products apart; closed-shell steps only; machine-learned potential, ±0.02 eV)

(reaction energy; eV)
- C[C@H]1N[C@@](C)(Cl)[C@@H]1S → CC1=N[C@H](C)[C@H]1S.Cl: 0.59
- CC(C)[C@](O)(Cl)[Si@@H](C#N)CO → CC(C)=C(O)[SiH](C#N)CO.Cl: 0.59
- C=C1NC(OC)CN1Cl → C=C1N=CC(OC)N1.Cl: -0.64
- CC1(Cl)CCSC1(C)C → C=C1CCSC1(C)C.Cl: 0.88
- C=C([C@H](C)S)[C@H](C)Cl → C=CC(=C)C(C)S.Cl: 0.80
- C[C@H](SN)[C@@H](Cl)CN → CC(/C=C/N)SN.Cl: 0.59
- C=C(Cl)C(=C)OCC → C#CC(=C)OCC.Cl: 1.44